Calculated reaction path (electronic energies, gas phase; machine-learned potential, ±0.4 kcal/mol)

CC(C)[C@@H](O)[C@](C)(O)CO → C/C(CO)=C(\O)C(C)C.O (loss of water)

26
reactant, positions in Å
C 0.4 -1.8 -1.0
C -0.6 -1.2 -0.0
C -1.2 -2.3 0.9
C -0.1 -0.0 0.9
O 1.0 -0.5 1.8
C 0.3 1.3 0.3
C 1.6 1.3 -0.5
O 0.5 2.2 1.4
C -0.8 1.9 -0.5
O -0.9 1.3 -1.8
H 1.3 -2.1 -0.5
H 0.7 -1.1 -1.8
H 0.0 -2.6 -1.4
H -1.4 -0.7 -0.6
H -1.6 -3.0 0.3
H -1.9 -1.9 1.6
H -0.4 -2.7 1.5
H -0.9 0.2 1.6
H 1.7 -0.8 1.2
H 2.4 0.9 0.0
H 1.5 0.7 -1.5
H 1.9 2.3 -0.8
H 1.0 1.7 2.0
H -1.7 1.8 0.0
H -0.6 3.0 -0.6
H -1.6 1.8 -2.3

26
transition state, 72.8 kcal/mol above the reactant
C -0.2 -2.1 -1.1
C -0.8 -1.2 -0.0
C -1.4 -2.0 1.1
C 0.3 -0.2 0.6
O 1.4 -0.9 1.1
C 0.5 1.1 0.0
C 1.9 1.7 0.1
O -0.4 1.9 1.6
C -0.5 1.7 -0.9
O -0.2 1.1 -2.2
H 0.6 -2.7 -0.7
H 0.3 -1.5 -1.9
H -0.9 -2.7 -1.5
H -1.5 -0.6 -0.4
H -2.1 -2.7 0.7
H -1.9 -1.4 1.9
H -0.6 -2.6 1.6
H -0.2 0.6 1.5
H 1.9 -1.4 0.4
H 2.4 1.3 0.9
H 2.4 1.3 -0.8
H 1.8 2.7 0.0
H 0.2 2.4 2.3
H -1.5 1.5 -0.6
H -0.3 2.8 -0.9
H -0.7 1.6 -2.8

26
product, 6.2 kcal/mol relative to the reactant
C -0.1 -2.3 -1.2
C -0.6 -1.2 -0.2
C -1.2 -1.8 1.1
C 0.6 -0.3 0.2
O 1.6 -0.8 0.9
C 0.7 1.0 -0.3
C 2.0 1.8 0.0
O -1.1 1.5 2.3
C -0.3 1.6 -1.1
O -0.1 1.2 -2.5
H 0.6 -2.9 -0.7
H 0.3 -1.8 -2.1
H -1.0 -2.9 -1.4
H -1.3 -0.6 -0.7
H -2.1 -2.4 0.8
H -1.6 -1.0 1.8
H -0.5 -2.5 1.6
H -0.5 1.3 1.7
H 1.3 -1.7 1.2
H 2.7 1.2 0.7
H 2.5 2.0 -0.9
H 1.7 2.7 0.5
H -0.7 1.8 3.1
H -1.3 1.4 -0.8
H -0.2 2.7 -1.1
H -0.7 1.7 -3.1

Bond lengths, start to saddle to product (Å; atoms in order): C4–H18 1.09, 1.33, 2.42; C6–O8 1.43, 2.02, 3.24; O8–H18 2.44, 1.34, 0.96